Computed activation energies (electronic energies, gas phase; ±0.7 kcal/mol)

From C[C@H](S)CO[C@@](C)(O)N=O
- C/C(O)=N/O.CC(S)C=O: Ea = 40 kcal/mol
- CC(=O)OCC(C)S.N=O: Ea = 41 kcal/mol
- CC(=O)N=O.CC(S)CO: Ea = 50 kcal/mol
- C=C(O)N=O.CC(S)CO: Ea = 67 kcal/mol
- C/C=C\OC(C)(O)N=O.S: Ea = 74 kcal/mol  (loss of hydrogen sulfide)
- C=CCOC(C)(O)N=O.S: Ea = 76 kcal/mol  (loss of hydrogen sulfide)
- CC=S.COC(C)(O)N=O: Ea = 84 kcal/mol